Calculated reactions (electronic energies, gas phase; reactants and products apart; closed-shell steps only)

reactant: OC(PS)[CH:2]=[CH2:1].O[C:3]1=CN=[CH:4]C1
product: O[C@H](PS)[C@@H:2]1[CH2:1][C@@:3]2(O)C=N[C@@H:4]1C2
bonds: formed C1–C3, C2–C4
barrier: 68 ± 4 kJ/mol
reaction energy: -135 ± 4 kJ/mol

reactant: OC(PS)[CH:2]=[CH2:1].O[C:3]1=CN=[CH:4]C1
product: O[C@H](PS)[C@H:2]1[CH2:1][C@:3]2(O)C=N[C@H:4]1C2
bonds: formed C1–C3, C2–C4
barrier: 78 ± 4 kJ/mol
reaction energy: -132 ± 4 kJ/mol

reactant: C1=N[CH:4]=C([OH:3])C1.OC(PS)[CH:2]=[CH2:1]
product: O[C@H](PS)[C@H:2]([CH3:1])[C@H:4]1N=CCC1=[O:3]
bonds: broken O3–H5; formed C1–H5, C2–C4
barrier: 90 ± 4 kJ/mol
reaction energy: -156 ± 4 kJ/mol

reactant: C=CC(O)[PH:1]S.O[C:2]1=CN=[CH:3]C1
product: C=C[C@H](O)[P:1](S)[C@:2]1(O)C=N[CH2:3]C1
bonds: broken P1–H4; formed P1–C2, H4–C3
barrier: 117 ± 4 kJ/mol
reaction energy: -104 ± 4 kJ/mol

reactant: C=CC(O)[PH:1]S.O[C:2]1=CN=[CH:3]C1
product: C=C[C@H](O)[P:1](S)[C@@H:3]1C[C@@H:2](O)C=N1
bonds: broken P1–H4; formed P1–C3, H4–C2
barrier: 130 ± 4 kJ/mol
reaction energy: -105 ± 4 kJ/mol

* * *

reactant: Cc1ccc(C[C:1](=O)[O:2]C)cc1.F[B:3](F)[F:4]
product: C[O:2][B:3](F)F.Cc1ccc(C[C:1](=O)[F:4])cc1
bonds: broken C1–O2, B3–F4; formed C1–F4, O2–B3
barrier: 102 ± 5 kJ/mol
reaction energy: +87 ± 5 kJ/mol

* * *

reactant: C=[C:3](C)[c:2]1oc(N)c[cH:1]1
product: C=[C:3](C)[CH:1]1C=C(N)O[C:2]1
bonds: broken C2–C3; formed C1–C3
barrier: 313 ± 3 kJ/mol
reaction energy: +258 ± 3 kJ/mol

reactant: C=C(C)c1c[cH:1]c([NH2:2])o1
product: C=C(C)C1=C[CH2:1]C(=[NH:2])O1
bonds: broken N2–H3; formed C1–H3
barrier: 335 ± 3 kJ/mol
reaction energy: +16 ± 3 kJ/mol

* * *

reactant: COC([CH2:1]C1CO1)=[O:2].CO[CH:4]=[CH2:3]
product: CO/C(=[CH:1]/C1CO1)[O:2][CH2:3][CH2:4]OC
bonds: broken C1–H5; formed O2–C3, H5–C4
barrier: 231 ± 2 kJ/mol
reaction energy: +66 ± 2 kJ/mol

reactant: COC(=O)[CH2:1]C1CO1.CO[CH:3]=[CH2:2]
product: COC(=O)[C@@H:1]([C@H]1CO1)[CH2:2][CH2:3]OC
bonds: broken C1–H4; formed C1–C2, H4–C3
barrier: 356 ± 2 kJ/mol
reaction energy: -85 ± 2 kJ/mol

reactant: CO[CH:3]=[CH2:2].O=C(CC1CO1)O[CH3:1]
product: CO[C@H:3]([CH2:1]OC(=O)C[C@H]1CO1)[CH3:2]
bonds: broken C1–H4; formed C1–C3, H4–C2
barrier: 366 ± 2 kJ/mol
reaction energy: -99 ± 2 kJ/mol